Calculated reaction energies (electronic energies, gas phase; products apart; machine-learned potential, ±0.8 kcal/mol)

**C#CC(C)(O)/C(Cl)=C(/C)OC**
- C=C(OC)[C@]1(Cl)C(=C)[C@@]1(C)O: energy change +0.3 kcal/mol
- C#C.CO/C(C)=C(/Cl)C(C)=O: energy change +11.1 kcal/mol
- C#CC(C)=O.CO/C(C)=C/Cl: energy change +8.6 kcal/mol
- C#CC(C)(O)C(Cl)=C=C.CO: energy change +31.7 kcal/mol